Calculated relative energies of isomers, kcal/mol (electronic energies, gas phase; best shapes found; from a machine-learned potential, ±0.6 kcal/mol)

O=C=NCCC(=O)O < O=C1N=CCC(O)O1 < O=CC/C=N\C(=O)O < O=C1N[C@@H]2C[C@H](O1)O2
0, 21, 23, 28

CCC(C)/C(CO)=C(/C)F < C[C@@H](F)[C@@]1(CO)CC[C@@H]1C < CC[C@@H](C)[C@]1([C@@H](C)F)CO1
0, 2, 11

C=CC1(C)CCBN1 < C=C1BNC1(C)CC < B=NC(C)(C=C)CC < C[C@@]12CCC[C@H]1BN2
0, 21, 24, 33

CC(N)SC(=O)NO < CC(N)O/N=C(/O)S < CC(N)S/C(O)=N\O
0, 9, 11